[R]C1C=CCC1 with formic acid (addition): calculated barriers against R (gas phase, no zero-point energy; relative to separate molecules; lowest routes found)

R = acetoxy: CC(=O)OC1C=CCC1.O=CO → CC(=O)O[C@@H]1CCC[C@@H]1OC=O

barrier, kcal/mol
C1=CC(C2CCC2)CC1.O=CO → O=CO[C@@H]1CCC[C@@H]1C1CCC1: 31.7 ± 0.5
N#CCC1C=CCC1.O=CO → N#CC[C@@H]1CCC[C@@H]1OC=O: 32.6 ± 0.8
FCC1C=CCC1.O=CO → O=CO[C@@H]1CCC[C@@H]1CF: 32.8 ± 0.7
O=CC1C=CCC1.O=CO → O=CO[C@@H]1CCC[C@@H]1C=O: 34.1 ± 0.4
C1=CC(c2cccs2)CC1.O=CO → O=CO[C@@H]1CCC[C@@H]1c1cccs1: 34.8 ± 0.9
O=CO.OCC1C=CCC1 → O=CO[C@@H]1CCC[C@@H]1CO: 35.6 ± 0.4
CC(=O)OC1C=CCC1.O=CO → CC(=O)O[C@@H]1CCC[C@@H]1OC=O: 36.4 ± 0.5
BrC1C=CCC1.O=CO → O=CO[C@@H]1CCC[C@@H]1Br: 38.5 ± 0.6